Isomers by computed energy, kcal/mol (gas phase, electronic energies; best shapes found; ±0.6 kcal/mol)

isomer,energy
CC1=N[C@@H](C)[C@@H](F)O1,0
CC1=NC(C)(F)CO1,0
CC(=O)/N=C(/C)CF,11
CC(=O)/N=C\C(C)F,13
C/C(F)=N/C(C)C=O,14
C=C1N[C@@H](C)[C@@H](F)O1,15
CC(=O)N1[C@H](F)[C@@H]1C,22
C=C=N[C@@H](C)[C@H](O)F,30

---

isomer,energy
C=C/C=N/C(=O)OC#N,0
C=C1COC(OC#N)=N1,7
N#COC(=O)N=C1CC1,22
N#COC(=O)NC1=CC1,29
N#CO/C(O)=N/C1=CC1,48